Calculated relative energies of isomers, kcal/mol (gas phase, no zero-point energy; best shapes found; machine-learned potential, ±0.5 kcal/mol)

CC[C@H]1C[C@](O)(Cl)O[SiH2]1 < CC[C@H]1C[C@@](O)(Cl)O[SiH2]1 < CCC(/C=C(\O)Cl)[SiH2]O
0, 1, 14

O=C1SN1C(O)Cl < O=C1SC(Cl)N1O < [O-][N+]1=C(O)SC1Cl < O=C1SC(Cl)[NH+]1[O-]
0, 6, 33, 39

C[C@H]1S[C@]1(C)CF ≈ C[C@H]1S[C@@]1(C)CF < C=C(CF)C(C)S < C[C@]1(CF)C[C@@H]1S < C[C@H]1C[C@@]1(S)CF < C[C@H](S)[C@H]1C[C@H]1F
0, 0, 8, 12, 13, 16

O=NOCCC(=O)O < O=NOC(=O)CCO < O=NOCC=C(O)O
0, 11, 25

CC/C=C(/F)C(=O)Cl < C/C=C\C(F)=C(/O)Cl < CCC(Cl)C(F)=C=O < O/C(Cl)=C(/F)C1CC1 < C=C/C(F)=C(/Cl)OC
0, 17, 21, 26, 27

C[C@H]1OC[C@](C)(Br)OC1(C)C < CCC(C)(C)OC(C)(Br)C=O < C/C(Br)=C/OC(C)C(C)(C)O < C=CC(C)(C)OC(C)(Br)CO
0, 7, 11, 18

CP(C)C(O)N=O < CP(CO)CN=O < CP(C)CON=O
0, 8, 10

CCCC(C)OC(=O)CC < CCCC(C)CC(=O)OC < C=C(OC)OC(C)CCC
0, 6, 39

CC#CC(=C=O)C1CCO1 < CC#CC#CO/C=C\CO ≈ CC#CC#COC1CCO1 < C=C=C=C=COC1CCO1
0, 30, 30, 33

CS(=O)(=O)CON=O < O=NCS(=O)(=O)CO < C=S(=O)(O)CON=O < CS(=O)(O)=CON=O < CS1(=O)(ON=O)CO1
0, 2, 46, 49, 61